Calculated barriers (gas phase, electronic energies; relative to separate molecules)

**C=C(O)CC(=O)S**
- C=C(C)O.O=C=S: barrier 27.2 ± 0.5 kcal/mol
- C=C(O)CC(O)=S: barrier 32.5 ± 0.5 kcal/mol  ([1,3] hydrogen shift)
- C=C(O)S.C=C=O: barrier 43.4 ± 0.5 kcal/mol  (loss of ketene)
- O=C1CC(O)(S)C1: barrier 47.3 ± 0.5 kcal/mol
- C=C1CC(O)(S)O1: barrier 54.6 ± 0.5 kcal/mol
- C=C1CC(=O)O1.S: barrier 57.4 ± 0.5 kcal/mol  (loss of hydrogen sulfide)


**CCC(C)(S)C=C=NC**
- CCC(C)([S-])C=C=[NH+]C: barrier 38.1 ± 0.6 kcal/mol  ([1,5] hydrogen shift)
- CCC(C)([S-])CC#[N+]C: barrier 44.4 ± 0.6 kcal/mol  ([1,3] hydrogen shift)
- CC[C@]1(C)S[C@H]1/C=N\C: barrier 45.5 ± 2.1 kcal/mol
- CCC1(C)C/C(=N/C)S1: barrier 46.1 ± 0.6 kcal/mol
- C/N=C/C=C(/C)S.C=C: barrier 60.1 ± 0.7 kcal/mol  (loss of ethylene)
- CC.CN=C=CC(C)=S: barrier 79.2 ± 0.6 kcal/mol  (loss of ethane)


**CCN(C)C(=O)S**
- CCN(C)C(O)=S: barrier 26.8 ± 0.5 kcal/mol  ([1,3] hydrogen shift)
- CCNC.O=C=S: barrier 34.2 ± 0.5 kcal/mol
- C/N=C(/O)S.C=C: barrier 62.7 ± 0.5 kcal/mol  (loss of ethylene)
- CC/N=C(\S)OC: barrier 73.9 ± 0.5 kcal/mol  ([1,3] shift of a group)
- C=C.CNC(=O)S: barrier 85.5 ± 0.5 kcal/mol  (loss of ethylene)


**CNC/C=C\Cl.NC=C=C=C=O**
- CNC[C@H]1C(=O)C#C[C@H](N)[C@H]1Cl: barrier 19.3 ± 0.8 kcal/mol  ([4+2] cycloaddition)
- CNC[C@H]1[C@@H](Cl)C(=O)C#C[C@H]1N: barrier 20.7 ± 0.8 kcal/mol  ([4+2] cycloaddition)


**NC([SiH3])=C=S.O=CC1C=C1S**
- O=C[C@H]1[C@@H]2C([S-])=C([SiH3])[NH2+][C@]12S: barrier 13.8 ± 0.8 kcal/mol  ([3+2] cycloaddition)
- N=C([SiH3])C(=S)[C@H](O)[C@@H]1C=C1S: barrier 19.1 ± 0.8 kcal/mol  (addition)


**CCC1=C=C(O)C(=O)CC1=S**
- CCC1=CC(=O)C(=O)CC1=S: barrier 28.2 ± 0.8 kcal/mol  ([1,3] hydrogen shift)
- C/C=C1/C(=S)CC2(O)C(O)=C12: barrier 51.7 ± 0.8 kcal/mol
- CCC1=C=C(O)C(O)=CC1=S: barrier 69.1 ± 2.1 kcal/mol  ([1,3] hydrogen shift)


**C=C(C)C(C)(F)CC(C)=O**
- C=C1C[C@](C)(O)C[C@@]1(C)F: barrier 47.4 ± 0.7 kcal/mol
- C=C(C)/C(C)=C/C(C)=O.F: barrier 53.4 ± 0.7 kcal/mol  (loss of hydrogen fluoride)
- C=C1C[C@](C)(F)[C@@H](C)CO1: barrier 62.2 ± 0.7 kcal/mol
- C=C(C)C(C)(F)/C=C(\C)O: barrier 65.2 ± 0.7 kcal/mol  ([1,3] hydrogen shift)
- CC1=C[C@](C)(F)[C@@H](C)CO1: barrier 70.9 ± 0.7 kcal/mol
- CC1=C[C@](C)(F)[C@H](C)CO1: barrier 73.5 ± 0.7 kcal/mol
- CC1=C[C@](C)(O)C[C@@]1(C)F: barrier 75.5 ± 0.7 kcal/mol
- CC1(C)CC(=O)CC1(C)F: barrier 77.3 ± 0.7 kcal/mol


**C#CC(O)O**
- C#CC=O.O: barrier 47.0 ± 0.2 kcal/mol  (loss of water)
- OC=C=CO: barrier 64.9 ± 0.2 kcal/mol  ([1,3] shift of a group)
- C=C(O)C=O: barrier 72.1 ± 0.2 kcal/mol